Calculated reactions, lowest barriers found (gas phase, no zero-point energy; products apart; closed-shell steps only; ±2 kJ/mol)

From COC(=O)OCSC
→ C=O.COC(=O)SC: barrier 233 kJ/mol   reaction energy +83 kJ/mol
→ CO.O=C=O.[CH]SC: barrier 285 kJ/mol   reaction energy +253 kJ/mol
→ COCSC.O=C=O: barrier 305 kJ/mol   reaction energy -11 kJ/mol
→ COC1(O)CSCO1: barrier 327 kJ/mol   reaction energy +47 kJ/mol
→ C=S.COC(=O)OC: barrier 359 kJ/mol   reaction energy +110 kJ/mol
→ COC(=O)CSCO: barrier 385 kJ/mol   reaction energy +16 kJ/mol
→ C=O.CSCO[C]O: barrier 452 kJ/mol   reaction energy +295 kJ/mol